Isomers, calculated energies in kcal/mol (gas phase, electronic energies; best shapes found; ±0.7 kcal/mol)

[N-]=[N+]=NCCCc1ccccc1  0.0
C=N/N=N\CCc1ccccc1  20.6
C=C1C=CC(N2CCN=N2)C=C1  25.2

O=C1C=NCP=C1F  0.0
O=C=C(F)P1C=NC1  28.6
O=C[C@@]1(F)[C@H]2N=CP21  29.5
C=N/C=P/C(F)=C=O  32.3
C=N/C=P\C(F)=C=O  35.4

CN(SN)C(=O)C(N)CO  0.0
CN(SN)[C@@]1(O)OC[C@@H]1N  19.6
CN(SN)/C(O)=C(\N)CO  19.7

CCC1CCC(Cl)=C(OC)O1  0.0
CCC(C)OC1=C(Cl)CCO1  3.7
C/C=C1/[C@@H](CC)O[C@]1(Cl)OC  15.8
CCC(C)OC(=C=CCl)OC  32.8
C#C[C@@](Cl)(OC)O[C@@H](C)CC  37.4

C[C@@H]1CC(N)=CC(=N)[C@]1(N)F  0.0
C[C@@H]1CC(N)=C[C@@]2(N)N[C@@]12F  25.8
C=C(N)/C=C(\N)N/C(F)=C/C  32.8

CC[C@@](C)(O)[C@H](C)Cl  0.0
CC(Cl)CC(C)(C)O  1.0
CC(Cl)C(C)(C)CO  3.3